Calculated relative energies of isomers, kJ/mol (gas phase, no zero-point energy; best shapes found; from a machine-learned potential)

CC(C)C(F)C(N)=O < CC(C)C(F)C(=N)O < CC(C)C(O)C(=N)F < CC(C)/C(F)=C(\N)O
0, 52 ± 2, 80 ± 2, 118 ± 2

CC(C=O)C(=O)OC=O < O=CC1COCOC1=O < C=C(C=O)C(=O)OCO < O=CC1=C(O)OCOC1 < O=C1OCOC/C1=C\O < O=COCC(C=O)C=O < O=C=C(C=O)COCO
0, 34 ± 2, 36 ± 2, 39 ± 2, 43 ± 2, 52 ± 2, 116 ± 2

CC1CC(=O)CC(C)(C)C1 < CC1CC(O)=CC(C)(C)C1 < CC(C)CC(C)(C)C=C=O < C=CCC(C)(C)CC(=C)O
0, 42 ± 2, 121 ± 2, 147 ± 2

NOC1CNSC1 < C1NOCCSN1 < C=NSCCON
0, 8 ± 2, 64 ± 2

COC(Br)C#N < BrC1[C]NCO1 < COC1N=C1Br < COC=C=NBr
0, 112 ± 2, 144 ± 2, 176 ± 2

C=C(O)[C@@H](N)C(=O)[C@H](O)CC < C=C(O)/C(N)=C(\O)C(O)CC < C=C(O)C(N)/C(O)=C(\O)CC < C=C(O)[C@H]1N[C@]1(O)[C@H](O)CC
0, 35 ± 3, 71 ± 3, 82 ± 3